Lowest calculated barriers found (gas phase, electronic energies; products apart; closed-shell steps only; machine-learned potential)

product, barrier, reaction energy (kcal/mol)

**C=CC(O)C(O)=C1CC1**
C=CC(O)C(=O)C(=C)C	40 ± 2	-32 ± 1
C[C@@H]1[C@H](O)C(=O)C12CC2	42 ± 1	-21 ± 1
C=CC1[OH+]C(CC)=C1[O-]	50 ± 1	+35 ± 1
**O=C1CCOCO1**
O=CCCOC=O	66 ± 1	+3 ± 1
OC1=CCOCO1	69 ± 1	+18 ± 1
C=CC(=O)OCO	71 ± 1	+2 ± 1
O=C=CCOCO	75 ± 1	+28 ± 1
CCC(=O)OC=O	90 ± 2	-9 ± 1
C1COCO1.[C-]#[O+]	103 ± 1	+23 ± 1
**C/C(F)=N/C(N)(Cl)SC(F)=S**
CC(F)(/N=C(/N)Cl)SC(F)=S	16 ± 1	-5 ± 1
C/C(F)=N/C(=N)SC(F)=S.Cl	21 ± 1	+9 ± 1
**CC(C)(N)NS**
CC(C)([NH3+])[N-]S	50 ± 1	+47 ± 1
CC(C)=NS.N	53 ± 1	+8 ± 1
CC(C)=N.NS	57 ± 1	+16 ± 1
C=C(C)NS.N	73 ± 1	+18 ± 1
CC(C)(S)NN	81 ± 2	+12 ± 1
**CC(C)(C)N(O)S[C@@H]1O[C@@H]1Br**
CC(C)(C)N(O)[S+](Br)/C=C/[O-]	21 ± 1	-2 ± 1
CC(C)(C)N(O)S[C]C(O)Br	55 ± 1	+15 ± 1
CC(C)(C)N(O)SC(=O)CBr	60 ± 2	-33 ± 1
CC(C)(C)N=S.O[C@@H]1O[C@@H]1Br	70 ± 1	-5 ± 2
**COC(OC(C)=O)C(C)=S**
COC1=C(C)SC(C)(O)O1	45 ± 1	+6 ± 1
C=C([S-])C(OC)OC(C)=[OH+]	46 ± 1	+46 ± 1
C=C1O[C@@H](OC)[C@@](C)(S)O1	48 ± 1	+14 ± 1
C=O.CC(=O)O/C=C(/C)S	49 ± 1	+15 ± 1
CC(=S)C=O.COC(C)=O	52 ± 1	+8 ± 1
CO/C=C(\C)SOC(C)=O	61 ± 2	+13 ± 1
C=C(S)C(OC)OC(C)=O	63 ± 1	+3 ± 1
CO/C(OC(C)=O)=C(/C)S	68 ± 1	+5 ± 1
**CC(=O)C(O)CN=O**
C[C@@]1(O)ON=C[C@@H]1O	36 ± 1	-20 ± 1
C=NO.CC(=O)C=O	38 ± 1	+6 ± 1
CC(=O)C(O)/C=N/O	60 ± 1	-15 ± 1
C=C(O)C(O)CN=O	72 ± 1	+12 ± 1
CC=O.O=CCN=O	103 ± 1	+24 ± 1
**CC1(NO)OCC(=N)O1**
C/C(=N\O)OCC(N)=O	41 ± 1	-13 ± 1
C/C(=N\O)OCC(=N)O	42 ± 1	-1 ± 1
C/C(=N/O)OCC(=N)O	49 ± 1	+3 ± 1
CC(=O)OCC(=N)NO	53 ± 1	-8 ± 1
C[C@@]12NO[C@@](N)(CO1)O2	57 ± 1	+1 ± 1
C/C(=N\O)OC(=N)CO	58 ± 1	+6 ± 1